Computed reactions and their energies (electronic energies, gas phase; products apart; closed-shell steps only; ±0.5 kcal/mol)

**O=C1CSC=CO1**
- C=C=O.O=CC=S: reaction energy +43.8 kcal/mol
- O=C1CS[C]CO1: reaction energy +45.4 kcal/mol
- OC1=CSC=CO1: reaction energy +22.6 kcal/mol
- O=C=CSCC=O: reaction energy +21.0 kcal/mol
- C=C1OC(C=S)O1: reaction energy +46.5 kcal/mol